Computed barriers for different R in [R]CBr with cyclopentadiene (addition) (electronic energies, gas phase; relative to separate molecules; lowest routes found; from a machine-learned potential, ±0.6 kcal/mol)

R = methoxycarbonyl: C1=CCC=C1.COC(=O)CBr → COC(=O)[C@@H](Br)[C@H]1C=CCC1

R,barrier / kcal/mol,reaction energy / kcal/mol
methoxycarbonyl,45,-22
mercapto,48,-21
hydroxy,51,-25
cyclopropyl,52,-21
chloromethyl,53,-20
methyl,53,-21
propargyl,54,-21